Calculated relative energies of isomers, kcal/mol (gas phase, electronic energies; best shapes found; from a machine-learned potential, ±0.5 kcal/mol)

| isomer | energy |
|---|---|
| C=C(C)SC=O | 0 |
| CC1(C=O)CS1 | 2 |
| CC1OCC1=S | 21 |
| CC1(C=S)CO1 | 24 |
| C[C@@]12CO[C@@H]1S2 | 27 |
| CC1=C(S)OC1 | 27 |
| CC1=COC1S | 28 |
| C=C1COC1S | 28 |
| CC1=[S+][CH-]OC1 | 48 |

| isomer | energy |
|---|---|
| C/N=C/C(C)N | 0 |
| CN/C=C(\C)N | 4 |
| CN[C@@H]1N[C@H]1C | 16 |

| isomer | energy |
|---|---|
| O=C(O)C(F)c1ccccc1 | 0 |
| O=C1O[C@@H]2CC=CC=C2[C@@H]1F | 28 |
| O=C1O[C@@H]2C=CC=C[C@H]2[C@H]1F | 34 |
| O=C(O)[C@@]1(F)[C@@H]2C=CC=C[C@@H]21 | 34 |

| isomer | energy |
|---|---|
| C=C=C=C(C)O[SiH2]C | 0 |
| C[SiH2]CC#CC(C)=O | 4 |
| C[SiH2]C=C=C=C(C)O | 18 |
| CC(O)=C=C1C[SiH]1C | 31 |

| isomer | energy |
|---|---|
| O=C(O)CC([SiH3])c1ccccc1 | 0 |
| O=C1C[C@@H]([SiH3])[C@@]2(C=CC=CC2)O1 | 26 |
| O=C1C[C@@H]([SiH3])[C@@H]2C=CC=C[C@H]2O1 | 32 |

| isomer | energy |
|---|---|
| CCCNC(=N)N | 0 |
| NC1(N)CCCN1 | 3 |
| N=C(N)CCCN | 5 |
| N[C@@H]1CCN[C@@H]1N | 9 |
| NC1(N)C[CH-]C[NH2+]1 | 70 |